Lowest calculated barriers found (gas phase, electronic energies; products apart; from a machine-learned potential, ±1.7 kJ/mol)

reaction, barrier, reaction energy (kJ/mol)
C=C1CCC1C(=O)OCO -> C=C1CCC1C(=O)O.C=O | 101 | 72
C=C1CCC1C(=O)OCO -> C=C1CC/C1=C(/O)OCO | 317 | 116